Calculated reactions (gas phase, no zero-point energy; relative to the pair in contact; from a machine-learned potential, ±0.02 eV)

reaction, barrier (eV)
C[O-].N#C/C=C\Cl>>CO.N#C/[C-]=C\Cl  0.02